Easiest reactions found, calculated (gas phase, electronic energies; reactants and products apart; closed-shell steps only)

From C=CC1=CSCC(C)N1
* C=CC.C=CC(=N)C=S, Ea = 57.4 ± 0.7 kcal/mol, ΔE 42.0 ± 0.6 kcal/mol
* C/C=C1/C=[S+]CC(C)[N-]1, Ea = 62.4 ± 0.8 kcal/mol, ΔE 39.5 ± 2.1 kcal/mol
* C=CCSCC(=N)C=C, Ea = 63.0 ± 0.6 kcal/mol, ΔE 22.4 ± 0.6 kcal/mol
* C=C/C(=C/S)NC(=C)C, Ea = 68.7 ± 2.1 kcal/mol, ΔE 17.4 ± 0.6 kcal/mol
* C=CCS/C=C(\N)C=C, Ea = 75.0 ± 0.7 kcal/mol, ΔE 17.5 ± 0.6 kcal/mol
* C/C=C1/N[C@@H](C)[C@@H]2S[C@H]12, Ea = 98.6 ± 2.1 kcal/mol, ΔE 2.7 ± 0.6 kcal/mol


From O/C(F)=C/S.O=C1CN2ON=C12
* O=C(F)[C@@H](S)[C@]1(O)CN2ON=C21, Ea = 6.9 ± 0.9 kcal/mol, ΔE -36.8 ± 0.8 kcal/mol
* O=C(CN1C=NO1)S/C=C(/O)F, Ea = 29.6 ± 0.8 kcal/mol, ΔE -57.6 ± 0.8 kcal/mol


From CC#CC(C)(CO)C(C)C
* C=O.CC=C=C(C)C(C)C, Ea = 47.6 ± 0.4 kcal/mol, ΔE 20.3 ± 0.4 kcal/mol
* C=CC.CC=C=C(C)CO, Ea = 65.8 ± 0.4 kcal/mol, ΔE 26.2 ± 0.4 kcal/mol
* C/C=C1/OCC1(C)C(C)C, Ea = 79.6 ± 0.5 kcal/mol, ΔE -5.5 ± 0.4 kcal/mol
* C=O.CC#CC(C)C(C)C, Ea = 90.7 ± 0.4 kcal/mol, ΔE 19.7 ± 0.4 kcal/mol


From CC1(F)C/C1=N\CCCl
* C/C(F)=C(C)/N=C/CCl, Ea = 47.3 ± 2.1 kcal/mol, ΔE -23.0 ± 0.6 kcal/mol
* C/C(F)=C(C)/N=C\CCl, Ea = 49.6 ± 2.1 kcal/mol, ΔE -22.0 ± 0.6 kcal/mol
* C=C/N=C1\CC1(C)F.Cl, Ea = 62.5 ± 0.6 kcal/mol, ΔE 16.6 ± 0.6 kcal/mol
* C=C1C/C1=N\CCCl.F, Ea = 69.6 ± 0.6 kcal/mol, ΔE 21.1 ± 0.6 kcal/mol


From C/C(N)=C(/S)C(C)O
* CC(=[NH2+])[C@@H]([S-])[C@H](C)O, Ea = 34.3 ± 0.6 kcal/mol, ΔE 12.0 ± 0.6 kcal/mol
* CC(=N)C(=S)C(C)O.[H][H], Ea = 63.4 ± 0.6 kcal/mol, ΔE 30.6 ± 0.6 kcal/mol
* C=C/C(S)=C(\C)N.O, Ea = 65.5 ± 0.6 kcal/mol, ΔE 11.1 ± 0.6 kcal/mol
* C=C(N)C(=S)C(C)O.[H][H], Ea = 72.4 ± 0.6 kcal/mol, ΔE 31.4 ± 0.6 kcal/mol
* C.C/C(N)=C(/S)C=O, Ea = 85.2 ± 0.6 kcal/mol, ΔE 4.1 ± 0.6 kcal/mol


From CC(O)(C#CS)CN
* CC(=C=C(O)S)CN, Ea = 67.2 ± 0.6 kcal/mol, ΔE 1.7 ± 0.6 kcal/mol
* C=C(C#CS)CN.O, Ea = 68.5 ± 0.6 kcal/mol, ΔE 14.8 ± 0.6 kcal/mol
* C#CS.CC(=O)CN, Ea = 74.3 ± 0.6 kcal/mol, ΔE 15.2 ± 0.6 kcal/mol
* CC1(CN)O/C1=C/S, Ea = 78.5 ± 0.6 kcal/mol, ΔE 4.5 ± 0.6 kcal/mol
* CC(=O)C#CS.CN, Ea = 95.8 ± 0.6 kcal/mol, ΔE 15.5 ± 0.6 kcal/mol


From CC#CC(N)(CC)CC
* C=C.CC=C=C(N)CC, Ea = 59.9 ± 0.6 kcal/mol, ΔE 27.1 ± 0.7 kcal/mol
* C#CC.CCC(=N)CC, Ea = 71.2 ± 0.6 kcal/mol, ΔE 18.4 ± 0.6 kcal/mol
* CC#C/C(=C\C)CC.N, Ea = 75.2 ± 0.6 kcal/mol, ΔE 11.1 ± 0.6 kcal/mol
* C/C=C1/NC1(CC)CC, Ea = 91.2 ± 0.6 kcal/mol, ΔE 7.3 ± 0.6 kcal/mol
* CCC(N)=C1[C@@H](C)[C@@H]1C, Ea = 95.5 ± 0.6 kcal/mol, ΔE 1.7 ± 0.6 kcal/mol
* C/C=C1/[C@@H](C)[C@]1(N)CC, Ea = 104.8 ± 0.7 kcal/mol, ΔE 6.5 ± 0.6 kcal/mol
* CC.CC#CC(=N)CC, Ea = 105.7 ± 0.6 kcal/mol, ΔE 15.2 ± 0.6 kcal/mol


From Cc1c[nH]c(=O)c(C)n1
* CC1=NC(C)C(=O)N=C1, Ea = 71.9 ± 0.6 kcal/mol, ΔE 23.6 ± 0.6 kcal/mol
* CC1=NC2(C)C(=O)N2C1, Ea = 75.2 ± 0.6 kcal/mol, ΔE 44.0 ± 0.6 kcal/mol
* C=C1N=C(C)[C@@]2(O)N[C@@H]12, Ea = 108.8 ± 0.7 kcal/mol, ΔE 47.6 ± 0.6 kcal/mol